Calculated reactions (gas phase, no zero-point energy)

reactant: O=C1C[CH:1]2C1=C[CH2:2]2
product: O=C1C[CH:1]=C1C=[CH2:2]
bonds: broken C1–C2
barrier: 24.1 ± 0.3 kcal/mol
reaction energy: -33.7 ± 0.3 kcal/mol

reactant: O=[C:1]1[CH2:2][CH:3]2CC=[C:4]12
product: O=[C:1]=[C:4]=CC[CH:3]=[CH2:2]
bonds: broken C1–C2, C3–C4
barrier: 35.9 ± 2.0 kcal/mol
reaction energy: -14.9 ± 0.3 kcal/mol

reactant: C1=C2C(=[O:1])CC2[CH2:2]1
product: C1=[CH:2]C2CC([OH:1])=C12
bonds: broken C2–H3; formed O1–H3
barrier: 71.8 ± 0.3 kcal/mol
reaction energy: 20.3 ± 0.3 kcal/mol

reactant: C1=C2C(=[O:1])[CH2:2]C2C1
product: C1=C2C([OH:1])=[CH:2]C2C1
bonds: broken C2–H3; formed O1–H3
barrier: 85.9 ± 0.3 kcal/mol
reaction energy: 22.2 ± 0.3 kcal/mol